Ring closure (ring of 3): 5 computed examples (gas phase, no zero-point energy)

reaction energy, barrier in kcal/mol
ClC1=C2BC(CC1)O2>>ClC1=C2[BH-]3C(CC1)[O+]32  +0.4 ± 0.6  5.8 ± 0.6
CC1NC=C1OC#CN=S>>CC1NC=C1O[C]C1=NS1  +15.8 ± 2.1  23.0 ± 2.1
CC(N)/C(F)=N\C(=S)/C=C/F>>C[C@@H]1[NH2+][C@@]1(F)/N=C([S-])/C=C/F  +24.8 ± 0.8  25.5 ± 0.8
CCC(=C=C(C)N=S)CN>>CC/C(CN)=C1C(C)=[N+]\1[S-]  +13.4 ± 2.1  27.1 ± 2.1
C=C1N=CC=C1N(C)OC>>CON(C)C1=C2CN2C=C1  +43.2 ± 0.7  50.2 ± 0.7